Calculated reaction energies (gas phase, no zero-point energy; reactants and products apart; closed-shell steps only)

product, reaction energy (kcal/mol)

Reactions of BrCc1cccs1.c1ccoc1
BrC[C@]12SC=C[C@H]1[C@@H]1C=C[C@H]2O1	5.0 ± 0.8
BrC[C@]12SC=C[C@H]1[C@H]1C=C[C@@H]2O1	4.4 ± 0.8
BrC[C@]12C=C[C@H](S1)[C@H]1OC=C[C@H]12	4.5 ± 0.8
BrC[C@]12C=C[C@H](S1)[C@@H]1OC=C[C@@H]12	5.1 ± 0.8
Br/C=C1/SC=C[C@H]1[C@@H]1C=COC1	13.1 ± 0.8
Br[C@H](c1cccs1)[C@@H]1C=CCO1	-4.9 ± 0.9
BrCC1(c2ccoc2)C=CCS1	-3.8 ± 0.8

---

Reactions of C[C@H]1C=CC[C@@H](F)C1=O
CC1C=CC=CC1=O.F	4.1 ± 0.6
CC1=C(O)C(F)CC=C1	3.4 ± 0.6
C.O=C1C=CC=CC1F	18.5 ± 0.6
C[C@H]1[C@H]2C=C[C@@H](F)[C@@]12O	24.2 ± 0.6
CC(C=O)/C=C\C=C\F	22.7 ± 0.6
C[C@H]1[C@H]2[C@@H]3C[C@@H](F)[C@@]21O3	74.4 ± 0.6

---

Reactions of CC/C(F)=C1/COCCO1
C=COCC(=O)C(F)CC	-2.2 ± 0.7
C=C(OCC=O)C(F)CC	0.4 ± 0.7

---

Reactions of C=C(O)/N=C/C.F/C=C1\OC1F
C[C@H]1N=C(O)C[C@]2(O[C@@H]2F)[C@@H]1F	-66.6 ± 0.8
C/C=N/C(=O)C[C@H](F)[C@H]1O[C@H]1F	-54.2 ± 0.8

---

Reactions of C=CO.CP(C)CBr
C=COP(C)C.CBr	-6.3 ± 0.6
C.C=COP(C)CBr	-8.0 ± 0.6
CC(O)CP(C)CBr	-21.4 ± 0.6
CP(CBr)CCCO	-17.8 ± 0.6

---

Reactions of CSC(=S)S
CS.S=C=S	0.8 ± 0.4
CC(=S)SS	-0.1 ± 0.3
CSSC=S	2.8 ± 0.3
C=S.S=CS	35.4 ± 0.3

---

Reactions of BrCc1ccco1
C=C1OC=CC1Br	15.5 ± 0.5
C=C1C=CC(Br)O1	10.9 ± 0.5
O/C=C\C=C=CBr	37.4 ± 0.5
O=CC=C=CCBr	29.9 ± 0.5
Br/C=C1/C=CCO1	15.7 ± 0.5

---

Reactions of C=CCC(O)C(C)(C)CN
C[C@H]1C[C@H](C(C)(C)CN)O1	4.8 ± 0.7
CC(C)(CN)C1CCCO1	-10.0 ± 0.7
C=CNCC(C)(C)C(C)O	-0.1 ± 0.7
C=CC.CC(C)(C=O)CN	11.8 ± 0.7

---

Reactions of C[C@H]1O[C@]2(F)CN12
C/C=N/CC(=O)F	-45.3 ± 0.5
CC=O.FC1=NC1	17.1 ± 0.5

---

Reactions of C=NC1=C(F)CC1=C=C(C)C
CC1(C)C#CCC(F)=C=NC1	7.1 ± 0.8
C=NC(=C=C=C(C)C)C(=C)F	-1.5 ± 0.8
CC(C)=C=C1CC2(F)CN=C12	31.5 ± 0.8
C=NC1=C(C=C(C)C)C=C1F	15.7 ± 0.8

---

Reactions of OCc1cccs1.[CH2-][S+](C)C
C[S+](C)CC1C=C(CO)S[CH-]1	26.2 ± 0.8

---

Reactions of C=C(C)CBr.C=CO
CC(C)(CBr)CC=O	-30.7 ± 0.6
CC(CBr)CCC=O	-30.9 ± 0.6
C/C(=C\Br)CC(C)O	-22.4 ± 0.6
C/C(=C\Br)CCCO	-19.3 ± 0.6
C/C(=C/Br)CC(C)O	-23.4 ± 0.6
C=C(CBr)CCCO	-19.6 ± 0.6
C=COC(C)(C)CBr	-15.5 ± 0.6